Ring closure (ring of 4): 12 computed examples (gas phase, no zero-point energy; closed-shell steps only; from a machine-learned potential)

(barrier; kcal/mol)
C=CC=C=C(C)N(P)CO>>C/C(=C1\C=CC1)N(P)CO  40.8 ± 0.7
BN(C)/C=C/C(=C)C>>BN(C)C1C=C(C)C1  42.8 ± 0.6
C=Cc1ccc(CCO)o1>>OCCC1=CC2CC=C2O1  61.0 ± 0.4
C=Cc1ccc(C(F)(F)F)o1>>FC(F)(F)C1=CC2CC=C2O1  62.4 ± 0.8
CC1=C(ON)BC(=O)N1C>>CC1=C2O[NH2+][BH-]2C(=O)N1C  18.3 ± 0.7
C=Cc1ccc(C=O)o1>>O=CC1=CC2CC=C2O1  63.6 ± 0.4
CC(=O)c1ccc([N+](=O)[O-])o1>>CC(=O)C1=CC2O[N+]([O-])=C2O1  68.8 ± 0.8
C=C(C)/C(CC)=C(/C)[SiH3]>>CCC1=C(C)CC1(C)[SiH3]  36.3 ± 0.6
C=C(C)c1ccc(N(C)C)o1>>CC1=C2OC(N(C)C)=CC2C1  58.8 ± 0.8
C=CC(=C)[C@H](C)[C@@H]1CO1>>C[C@@H](C1=CCC1)[C@@H]1CO1  44.7 ± 0.4
C=N/C(C)=C(/C)C(C)NC>>CN[C@H](C)[C@]1(C)CN=C1C  37.7 ± 0.7
Cc1ccc(-c2ccc([N+](=O)[O-])o2)cc1>>Cc1ccc(C2=CC3O[N+]([O-])=C3O2)cc1  62.5 ± 1.1